[R]COC(=O)OC with methylamine: calculated barriers against R (gas phase, no zero-point energy; reactants and products apart; lowest routes found; ±0.7 kcal/mol)

R = vinyl: C=CCOC(=O)OC.CN → C=CCO.CNC(=O)OC

| R | barrier (kcal/mol) | reaction energy (kcal/mol) |
|---|---|---|
| difluoromethyl | 30.6 | -7.0 |
| carboxy | 32.7 | -7.9 |
| silyl | 35.0 | -3.4 |
| hydroxymethyl | 36.0 | -5.0 |
| vinyl | 36.4 | -5.1 |
| H | 37.2 | -3.9 |
| dimethylamino | 40.0 | -4.1 |